[R]CC(=O)SC with hydrogen bromide (addition): computed barriers for 16 substituents R (gas phase, electronic energies; relative to separate molecules; lowest routes found; from a machine-learned potential)

R = hydroxy: Br.CSC(=O)CO → CSC(O)(Br)CO

| R | barrier (eV) | reaction energy (eV) |
|---|---|---|
| 4-fluorophenyl | 0.96 ± 0.04 | -0.01 ± 0.04 |
| 4-methylphenyl | 0.74 ± 0.04 | -0.02 ± 0.04 |
| 4-chlorophenyl | 0.78 ± 0.04 | 0.01 ± 0.04 |
| benzyl | 0.79 ± 0.04 | 0.02 ± 0.04 |
| trimethylsilyl | 0.74 ± 0.03 | 0.18 ± 0.03 |
| ethynyl | 0.79 ± 0.02 | -0.07 ± 0.03 |
| cyclopropyl | 0.88 ± 0.03 | 0.05 ± 0.03 |
| fluoro | 0.88 ± 0.02 | -0.04 ± 0.02 |
| cyano | 0.98 ± 0.02 | -0.01 ± 0.03 |
| vinyl | 0.79 ± 0.02 | 0.03 ± 0.03 |
| dimethylamino | 0.99 ± 0.03 | -0.01 ± 0.03 |
| isopropenyl | 0.77 ± 0.03 | 0.03 ± 0.03 |
| chloro | 0.79 ± 0.02 | -0.04 ± 0.02 |
| trifluoromethyl | 0.84 ± 0.03 | 0.09 ± 0.03 |
| hydroxy | 0.55 ± 0.02 | -0.09 ± 0.02 |
| H | 0.78 ± 0.02 | 0.04 ± 0.02 |